Easiest reactions found, calculated (electronic energies, gas phase; products apart; closed-shell steps only; ±0.6 kcal/mol)

C[C@@H]1NC(C)(O)N[C@H]1C
* CC1=N[C@@H](C)[C@H](C)N1.O, ΔE = +2 kcal/mol; barrier 34 kcal/mol
* CC(=O)N[C@@H](C)[C@H](C)N, ΔE = -12 kcal/mol; barrier 36 kcal/mol
* C.C[C@@H]1NC(=O)N[C@H]1C, ΔE = -14 kcal/mol; barrier 68 kcal/mol
* CC(C)[C@H]1N[C@@](C)(O)N1, ΔE = +16 kcal/mol; barrier 114 kcal/mol
CNC(C)(C)/C(C)=C/O
* C=N.CC(C)=C(C)CO, ΔE = +21 kcal/mol; barrier 58 kcal/mol
* C/C=C\O.CN=C(C)C, ΔE = +16 kcal/mol; barrier 97 kcal/mol
CCN(CC)CS
* CC[NH+](CC)C[S-], ΔE = +16 kcal/mol; barrier 27 kcal/mol
* C=C.CCNCS, ΔE = +20 kcal/mol; barrier 71 kcal/mol
* CCN(C=S)CC.[H][H], ΔE = +12 kcal/mol; barrier 75 kcal/mol
* C[CH-][NH+](CC)CS, ΔE = +60 kcal/mol; barrier 86 kcal/mol